Computed reactions, easiest found (gas phase, electronic energies; products apart; closed-shell steps only; machine-learned potential, ±0.7 kcal/mol)

From CSSC1(ON)CC=NN1

| product | barrier (kcal/mol) | reaction energy (kcal/mol) |
|---|---|---|
| CSS[C@]12C[C@H](NN1)NO2 | 65.2 | 8.0 |
| C=S.NOC1(S)CC=NN1 | 74.2 | 33.5 |